Calculated reactions, lowest barriers found (gas phase, electronic energies; products apart; closed-shell steps only; from a machine-learned potential)

**CC(S)C(C)(C)SOO**

| product | reaction energy (kcal/mol) | barrier (kcal/mol) |
|---|---|---|
| C[C-](C)[S+](OO)C(C)S | 36.7 ± 0.6 | 69.7 ± 0.7 |
| CC(C)SOO.CC=S | 22.8 ± 0.6 | 78.3 ± 0.6 |
| C.CC(C)(C=S)SOO | 19.2 ± 0.6 | 91.3 ± 2.1 |

---

**C/C(Cl)=C(/S)C(C)(N)C#N**

| product | reaction energy (kcal/mol) | barrier (kcal/mol) |
|---|---|---|
| C/C(Cl)=C1/SN[C]C1(C)N | 35.0 ± 0.7 | 60.4 ± 0.7 |
| C=C=C(S)C(C)(N)C#N.Cl | 30.8 ± 0.7 | 65.4 ± 0.7 |
| C.C/C(Cl)=C1/SC1(N)C#N | 22.0 ± 0.7 | 70.8 ± 0.7 |
| CC1(N)C(=N)CC(Cl)=C1S | -9.9 ± 0.7 | 87.3 ± 0.8 |
| CC(Cl)=C=S.CC(N)C#N | 26.2 ± 0.7 | 97.8 ± 0.7 |

---

**CC(=S)/N=C\S**

| product | reaction energy (kcal/mol) | barrier (kcal/mol) |
|---|---|---|
| C/C(S)=N/C=S | 0.0 ± 0.4 | 4.9 ± 0.4 |
| CC1=NCSS1 | -15.9 ± 0.4 | 53.2 ± 0.4 |
| C.S=C=NC=S | 7.2 ± 0.4 | 61.1 ± 0.4 |